Computed activation energies (electronic energies, gas phase; ±0.5 kcal/mol)

CNB1CC(C)N1

| product | barrier (kcal/mol) |
|---|---|
| C=[B-](NC)/[NH+]=C\C | 55 |
| C/N=[B-]1\CC(C)[NH2+]1 | 67 |
| CN=BNC(C)C | 75 |
| CN[B-]1=CC(C)[NH2+]1 | 84 |
| CN/B=N/C(C)C | 91 |